Computed reactions and their energies (gas phase, electronic energies; reactants and products apart; closed-shell steps only)

O[SiH2]OC#CC1=CN1

| product | reaction energy (kcal/mol) | kind |
|---|---|---|
| O[SiH2]OC=C=C1C=N1 | -25.4 ± 0.6 | [1,5] hydrogen shift |

---

COCC(=C=S)/C(C)=C/N

| product | reaction energy (kcal/mol) | kind |
|---|---|---|
| COCC1=C(C)C(N)C1=S | -0.8 ± 0.7 | ring closure (ring of 4) |
| C=C(C=S)/C(C)=C/N.C=O | 8.7 ± 0.7 | loss of formaldehyde |
| COC1C(=S)/C1=C(\C)CN | 27.8 ± 0.7 |  |
| COCC1=C([S-])C/C1=C\[NH3+] | 40.9 ± 0.7 |  |

---

C=C1[C@H](C)[C@@H]1N=O

| product | reaction energy (kcal/mol) | kind |
|---|---|---|
| C/C=C1/C=NOC1 | -45.1 ± 0.5 | [3,3] sigmatropic shift |
| CC1C=C1CN=O | 16.6 ± 0.5 | [1,3] shift of a group |
| C=CC(=C)/C=N/O | -34.1 ± 0.5 |  |
| C=CC(C)C#[N+][O-] | -23.2 ± 0.5 |  |
| C=C1/C(=N\O)C1C | -3.1 ± 0.5 | [1,3] hydrogen shift |

---

C=CC(O)O

| product | reaction energy (kcal/mol) | kind |
|---|---|---|
| C=CC=O.O | 6.9 ± 0.2 | loss of water |
| O/C=C/CO | 4.9 ± 0.2 | [1,3] shift of a group |
| C[C@H]1O[C@@H]1O | 10.1 ± 0.2 |  |
| C=C.O=CO | 1.6 ± 0.2 | loss of ethylene |
| C=C=CO.O | 31.6 ± 0.2 | loss of water |

---

C=CCCS(=O)(Cl)=[O+]CO

| product | reaction energy (kcal/mol) | kind |
|---|---|---|
| C=CCC=S(O)(Cl)=[O+]CO | 41.8 ± 0.7 | [1,3] hydrogen shift |
| C=CC[O+](CO)S(=C)(=O)Cl | 54.3 ± 0.7 | [3,3] sigmatropic shift |
| [CH2+]/C=C\C[SH](=O)(Cl)OCO | 85.0 ± 0.8 | [1,3] hydrogen shift |

---

N/C=C/C(O)c1ccco1

| product | reaction energy (kcal/mol) | kind |
|---|---|---|
| N[C@H]1[C@@H]2[C@H](O)[C@@]23C=C[C@@H]1O3 | 48.6 ± 0.7 |  |
| C=CN.O=Cc1ccco1 | 12.5 ± 0.7 |  |
| N=CCC(O)c1ccco1 | -1.8 ± 0.7 | [1,3] hydrogen shift |
| N/C=C/C=O.c1ccoc1 | 8.3 ± 0.7 |  |
| N/C=C/C(O)=C1\C=CCO1 | 5.4 ± 0.7 | [1,5] hydrogen shift |
| NC=C=CO.c1ccoc1 | 38.5 ± 0.7 |  |

---

BC#CCCC.CC(O)(Br)C=O

| product | reaction energy (kcal/mol) | kind |
|---|---|---|
| CCCC#CBOCC(C)(O)Br | -54.2 ± 0.8 | addition |

---

CCC1(NN)CC1(C)C

| product | reaction energy (kcal/mol) | kind |
|---|---|---|
| CC/C(=N\N)C(C)(C)C | -20.2 ± 0.6 |  |
| C/C=C(/CC(C)C)NN | -7.6 ± 0.6 |  |
| C/C=C(\NN)C(C)(C)C | -7.9 ± 0.6 |  |
| CC.CC1(C)C/C1=N\N | 22.0 ± 0.6 | loss of ethane |